Calculated reaction energies (gas phase, no zero-point energy; products apart; closed-shell steps only; ±2 kJ/mol)

reactant: [SiH3]NCCCCCl
product: C=CCCN[SiH3].Cl
reaction energy: 79 kJ/mol

reactant: [SiH3]NCCCCCl
product: CCCCN[SiH2]Cl
reaction energy: -177 kJ/mol

reactant: [SiH3]NCCCCCl
product: ClCC1CCN[SiH2]1.[H][H]
reaction energy: 49 kJ/mol

reactant: [SiH3]NCCCCCl
product: C=CCCCl.N[SiH3]
reaction energy: 65 kJ/mol

reactant: [SiH3]NCCCCCl
product: CCCCl.[CH2-][NH+]=[SiH2]
reaction energy: 226 kJ/mol

reactant: [SiH3]NCCCCCl
product: [H][H].[SiH3]/N=C/CCCCl
reaction energy: 133 kJ/mol

reactant: [SiH3]NCCCCCl
product: C=N[SiH3].CCCCl
reaction energy: 100 kJ/mol

reactant: C=C(C#N)CCCl
product: C[C@@]1(C#N)C[C@@H]1Cl
reaction energy: 37 kJ/mol

reactant: C=C(C#N)CCCl
product: C=C=C=N.C=CCl
reaction energy: 282 kJ/mol

reactant: C=C(C#N)CCCl
product: C=C=CCCl.[C-]#[NH+]
reaction energy: 242 kJ/mol

reactant: CC1=C(S)NCCN1
product: CC1=C([S-])[NH2+]CCN1
reaction energy: 79 kJ/mol

reactant: CC1=C(S)NCCN1
product: C[C@@]12NCCN[C@@H]1S2
reaction energy: 16 kJ/mol

reactant: CC1=C(S)NCCN1
product: C=C1NCCNC1=S.[H][H]
reaction energy: 85 kJ/mol

reactant: CC1=C(S)NCCN1
product: C=C.CC(=N)C(=N)S
reaction energy: 94 kJ/mol

reactant: CC1=C(S)NCCN1
product: CC1=C=NCCN1.S
reaction energy: 235 kJ/mol